Calculated reactions, lowest barriers found (electronic energies, gas phase; relative to the pair in contact; from a machine-learned potential)

From C=O.C=[S+]C

| product | barrier (eV) | reaction energy (eV) | kind |
|---|---|---|---|
| CO/C=[S+]\C | 1.97 ± 0.02 | -0.97 ± 0.02 | addition |
| C=[S+]COC | 2.76 ± 0.02 | +0.06 ± 0.02 |  |
| C=[S+]OCC | 3.73 ± 0.09 | +0.03 ± 0.02 |  |